Substituent effects on [R]C=CC#N with hydrogen cyanide (addition), computed (gas phase, electronic energies; relative to separate molecules; lowest routes found)

R = trimethylsilyl: C#N.C[Si](C)(C)/C=C/C#N → C[Si](C)(C)C=C=C=NC=N

barrier, kcal/mol
C#N.C[Si](C)(C)/C=C/C#N → C[Si](C)(C)C=C=C=NC=N: 51.0 ± 0.7
C#N.N#C/C=C/B(O)O → N=CN=C=C=CB(O)O: 53.9 ± 0.6
C#N.N#C/C=C/N → N=CN=C=C=CN: 51.2 ± 0.5
C#N.COC/C=C/C#N → COCC=C=C=NC=N: 53.6 ± 0.6
C#N.Cc1ccc(/C=C/C#N)cc1 → Cc1ccc(C=C=C=NC=N)cc1: 50.8 ± 0.9
C#N.C=CC#N → C=C=C=NC=N: 52.5 ± 0.4
C#N.N#C/C=C/CC(=O)O → N=CN=C=C=CCC(=O)O: 51.9 ± 0.7
C#N.N#C/C=C/CO → N=CN=C=C=CCO: 54.0 ± 0.6